Calculated reactions, lowest barriers found (electronic energies, gas phase; products apart; closed-shell steps only; from a machine-learned potential)

From C=NC(CN)C(O)(O)OC
- C=NC(CN)C(=O)O.CO: barrier 41.2 ± 0.7 kcal/mol; ΔE = 8.0 ± 0.7 kcal/mol
- CO[C@]1(O)OCN[C@@H]1CN: barrier 43.3 ± 0.7 kcal/mol; ΔE = -3.7 ± 0.7 kcal/mol
- C=NC(CN)C(=O)OC.O: barrier 47.3 ± 0.7 kcal/mol; ΔE = 4.1 ± 0.7 kcal/mol
- C/N=C/CN.COC(=O)O: barrier 56.0 ± 0.7 kcal/mol; ΔE = -2.4 ± 0.7 kcal/mol
- C=N/C(CN)=C(\O)OC.O: barrier 63.4 ± 0.7 kcal/mol; ΔE = 20.3 ± 0.7 kcal/mol

From COC(C)(C)C[Si](C)(C)CO
- CC(C)=C[Si](C)(C)CO.CO: barrier 62.0 ± 0.8 kcal/mol; ΔE = 16.2 ± 0.8 kcal/mol
- COC(C)(C)CC[Si](C)(C)O: barrier 71.2 ± 0.8 kcal/mol; ΔE = -41.5 ± 0.8 kcal/mol
- COC(C)(C)C[Si](C)(C)OC: barrier 85.9 ± 0.8 kcal/mol; ΔE = -28.0 ± 0.8 kcal/mol
- C=O.CC(C)C[Si](C)(C)CO: barrier 88.7 ± 2.1 kcal/mol; ΔE = 12.8 ± 0.8 kcal/mol
- C=C(C)OC.C[Si](C)(C)CO: barrier 109.8 ± 0.8 kcal/mol; ΔE = 16.5 ± 0.8 kcal/mol